Addition: 15 computed examples (electronic energies, gas phase; relative to separate molecules; closed-shell steps only)

reaction energy in kcal/mol
CC(P)=C=O.OC1=CC(Cl)O1>>C[C@](P)(C=O)[C@@H]1C(=O)O[C@H]1Cl  -52 ± 1
C=C(Cl)C1C=N1.N=C1C=C1>>C=C(Cl)C1=CN1C1(N)C=C1  9 ± 1
CC1(C)CB1S.O=C1CC=C1S>>CC1(C)CB1S[C@H]1CC(=O)[C@@H]1S  -20 ± 1
C=C(C#N)CO.CBC(C)CC>>CC[C@H](C)B(C)C[C@@H](C#N)CO  -33 ± 1
CC(P)OC#N.N/N=C(/O)CF>>C[C@H](OC#N)PN(N)[C@H](O)CF  -12 ± 1
CCOPNC.N#CC(=N)CN>>CCOPN(C)C(N)(C#N)CN  -15 ± 1
N#CO.O=C1CC=C=N1>>O=C=NC1(O)CC=C=N1  -27 ± 2
C/C=C1\CC1Cl.O=C1CC(S)C1>>C[C@H](OC1=C[C@@H](S)C1)[C@@H]1C[C@@H]1Cl  -14 ± 1
C#CC(=O)C=O.O=C1CSC1O>>C=C(OC1SCC1=O)C(=O)C=O  -30 ± 1
C=C(F)N(O)S.N[C@H]1N[C@@H]2O[C@H]12>>C[C@](F)(N[C@H]1N[C@@H]2O[C@H]12)N(O)S  -19 ± 1
C=NSCN=S.O/C=C(/O)CCl>>O/C=C(\CCl)OCNSCN=S  -14 ± 2
B/C(O)=C/C=C.N#CC1CP1O>>BC(=O)[C@H](C=C)C(=N)[C@H]1CP1O  -3 ± 1
N=C1CCBS1.N=N[C@H]1C[C@@H]1Cl>>Cl[C@H]1C/C1=N\NN[C@H]1CCBS1  19 ± 1
C=C(F)C=N.CC1(N)N=N1>>CC(F)(C=N)NC1(C)N=N1  -23 ± 1
CC(C)C(O)=S.NC#CON>>CC(C)=C(O)S/C(=C/N)ON  -44 ± 1